Calculated reaction energies (gas phase, electronic energies; relative to separate molecules; products apart, ions in contact; closed-shell steps only)

CC(O)(N(N)C[NH2:3])[C:1](C)=[O:2] → C[C@]1(O)N(N)C[NH:3][C@:1]1(C)[OH:2] (rearrangement): broken N3-H4; formed C1-N3, O2-H4; ΔE -3.2 ± 0.7 kcal/mol

CC(N(N)CN)([C:1](C)=[O:2])[OH:3] → C[C@]1(N(N)CN)[C@@:1](C)([OH:2])[O:3]1 (rearrangement): broken O3-H4; formed C1-O3, O2-H4; ΔE 17.3 ± 0.7 kcal/mol

CC(=O)[C:1](C)(O)[N:2](N)CN → C/C([O-])=[C:1](/C)O.NC[N:2]=[NH2+] (dissociation): broken C1-N2; ΔE 50.5 ± 2.1 kcal/mol

CC(=O)[C:1](N(N)CN)([CH3:2])[OH:3] → CC(=O)[C:1](N(N)CN)=[O:3].[CH4:2] (loss of methane): broken C1-C2, O3-H4; formed C2-H4; ΔE 1.5 ± 0.7 kcal/mol

CC(Cl)[C:1](C[NH2:3])=[S:2] → C[C@@H](Cl)[C@:1]1([SH:2])C[NH:3]1 (rearrangement): broken N3-H4; formed C1-N3, S2-H4; ΔE 10.8 ± 0.5 kcal/mol

C[CH:1](Cl)C(CN)=[S:2] → C/[C:1](Cl)=C(/CN)[SH:2] ([1,3] hydrogen shift): broken C1-H3; formed S2-H3; ΔE -0.4 ± 0.5 kcal/mol

CC(Cl)C(=[S:1])[CH2:2]N → CC(Cl)/C([SH:1])=[CH:2]\N ([1,3] hydrogen shift): broken C2-H3; formed S1-H3; ΔE -4.3 ± 0.5 kcal/mol

NCC(=S)[CH:2]([CH3:1])[Cl:3] → NCC(=S)[CH:2]=[CH2:1].[ClH:3] (loss of hydrogen chloride): broken C1-H4, C2-Cl3; formed Cl3-H4; ΔE 16.0 ± 0.5 kcal/mol

C[C@H](O)CS[C@H](C)C[CH:1]([NH2:2])[NH2:3] → C[C@H](O)CS[C@H](C)C[CH:1]=[NH:3].[NH3:2] (loss of ammonia): broken C1-N2, N3-H4; formed N2-H4; ΔE 13.4 ± 0.8 kcal/mol

CC1=C[N:1](C)[C@@H:2]1[C@@H](P)CCl → CC(/C=[N:1]/C)=[CH:2]\C(P)CCl (ring opening): broken N1-C2; ΔE -20.1 ± 0.7 kcal/mol

C=C(C)/[CH:1]=C(\Cl)[NH:2][O:3][CH3:4] → C=C(C)[CH2:1]C(Cl)=[NH:2].[O:3]=[CH2:4] (loss of formaldehyde): broken N2-O3, C4-H5; formed C1-H5; ΔE -30.8 ± 0.6 kcal/mol

C=C(C)/C=[C:1](\[Cl:2])[NH:3]OC → C=C(C)C=[C:1]=[N:3]OC.[ClH:2] (loss of hydrogen chloride): broken C1-Cl2, N3-H4; formed Cl2-H4; ΔE 17.6 ± 0.6 kcal/mol

C=C(C)/[CH:1]=C(\Cl)[NH:2]OC → C=C(C)[CH2:1]/C(Cl)=[N:2]/OC ([1,3] hydrogen shift): broken N2-H3; formed C1-H3; ΔE -13.8 ± 0.6 kcal/mol

N#CN1CC1[NH2:3].N/C=C(/N)[N:2]=[CH2:1] → N#CN1CC1[NH:3][CH2:1][NH:2]/C(N)=C\N (addition): broken N3-H4; formed C1-N3, N2-H4; ΔE -13.3 ± 0.8 kcal/mol